Addition, calculated (gas phase, no zero-point energy; relative to separate molecules; closed-shell steps only; ±0.04 eV)

barrier in eV
B.C#CC[Si](C)(C)Cl>>BC(=C)C[Si](C)(C)Cl  -0.26
C=CC[Si](C)(C)Cl.CBC>>CB(C)CCC[Si](C)(C)Cl  0.04
C1=NOPC1.S/C(=C\Cl)[C-]1C2O[S+]12>>[S-]/C(=C1\C2O[S+]12)[C@@H](Cl)[C@@H]1CPON1  1.08
CC(N)(O)O.CCC/C=N/C>>CCC[C@@H](NC)O[C@](C)(N)O  1.36
C[Si](C)(Cl)Cc1ccco1.c1c[nH]cn1>>C[Si](C)(Cl)[C@@H](c1ccco1)[C@@H]1C=NCN1  2.42
C[Si](C)(Cl)CC=O.c1ccncc1>>C[Si](Cl)(CC=O)CC1C=CNC=C1  3.63